Calculated start, saddle point and product (electronic energies, gas phase; machine-learned potential, ±0.6 kcal/mol)

CCC1C=C1P(S)S → CCCC=C=P(=S)S

17
reactant, positions in Å
C 0.270 -2.526 -0.658
C -0.330 -1.229 -0.127
C 0.679 -0.104 -0.125
C 0.884 0.757 -1.337
C 0.268 1.341 -0.350
P -0.519 2.792 0.328
S 0.443 2.617 2.204
S -2.462 2.009 0.636
H 0.616 -2.397 -1.684
H 1.126 -2.830 -0.055
H -0.455 -3.337 -0.645
H -1.188 -0.933 -0.735
H -0.699 -1.390 0.890
H 1.543 -0.280 0.516
H 1.272 0.814 -2.337
H 0.261 3.902 2.533
H -2.091 0.849 1.200

17
transition state, 34.4 kcal/mol above the reactant
C 0.013 -2.332 -1.082
C -0.717 -1.259 -0.288
C 0.224 -0.239 0.349
C 1.025 0.553 -0.736
C 0.365 1.425 -0.091
P -0.638 2.805 0.568
S 0.623 3.276 2.228
S -2.053 1.577 1.328
H 0.557 -1.906 -1.925
H 0.726 -2.867 -0.456
H -0.694 -3.057 -1.482
H -1.422 -0.716 -0.919
H -1.303 -1.714 0.511
H 0.878 -0.595 1.140
H 1.643 0.260 -1.561
H 1.067 4.424 1.699
H -0.679 0.420 0.972

17
product, -11.2 kcal/mol relative to the reactant
C 0.367 -2.331 -1.385
C -0.381 -1.900 -0.132
C 0.336 -0.802 0.660
C 0.462 0.476 -0.116
C -0.102 1.615 0.228
P -0.792 3.006 0.629
S 0.459 4.021 1.927
S -2.495 3.759 0.187
H 0.439 -1.522 -2.111
H 1.380 -2.653 -1.142
H -0.139 -3.161 -1.873
H -1.381 -1.550 -0.395
H -0.510 -2.759 0.527
H 1.341 -1.150 0.918
H 1.053 0.443 -1.029
H -0.225 5.162 1.773
H -0.196 -0.600 1.588

Changing bonds at start, saddle and product (Å; atoms numbered as listed): C3–C5 1.52, 1.73, 2.49; S8–H17 1.34, 1.83, 5.12; C3–H17 3.22, 1.28, 1.09